Calculated reaction energies (gas phase, no zero-point energy; products apart; closed-shell steps only; machine-learned potential, ±0.6 kcal/mol)

N[CH2:1]C(Br)=C(NO)[NH:2][OH:3]>>N/[CH:1]=C(\Br)C(NO)=[NH:2].[OH2:3]
broken C1–H4, N2–O3; formed O3–H4
ΔE -43.8 kcal/mol

NC[C:1](Br)=[C:2](NO)N[OH:3]>>NC[C@H:1](Br)[C@@:2]1(NO)N[O:3]1
broken O3–H4; formed C1–H4, C2–O3
ΔE 2.2 kcal/mol

N[CH2:1]C(Br)=C(NO)[NH:2]O>>N/[CH:1]=C(Br)\C(NO)=[N:2]\O.[H:3][H:4]
broken C1–H3, N2–H4; formed H3–H4
ΔE 13.9 kcal/mol

C[S:1]N(CC(=O)O)[SH:2]>>C[SH+:1]N(CC(=O)O)[S-:2]
broken S2–H3; formed S1–H3
ΔE 35.4 kcal/mol

CSN(C[C:2](O)=[O:3])[SH:1]>>CSN1C[C:2](O)([OH:3])[S:1]1
broken S1–H4; formed S1–C2, O3–H4
ΔE 23.9 kcal/mol

C[S:1][N:2](C[C:4](O)=[O:5])[SH:3]>>C[S:1]1=[N:2]C[C:4](O)([SH:3])[O:5]1
broken N2–S3; formed S1–O5, S3–C4
ΔE 33.6 kcal/mol

CSN(S)[CH2:1][C:2](=O)[OH:3]>>CSN(S)[CH3:1].O=[C:2]=[O:3]
broken C1–C2, O3–H4; formed C1–H4
ΔE -3.4 kcal/mol